Addition: 15 computed examples (gas phase, no zero-point energy; relative to separate molecules; closed-shell steps only; machine-learned potential)

reaction energy, barrier in eV
- C#CCCCS.OC(=S)CBr → OC(CBr)SC=C=CCCS: -0.39 ± 0.03, 1.43 ± 0.03
- C=C(F)CBr.NC(=S)C(=O)S → CC(F)(CBr)OC(=S)C(N)=S: -0.52 ± 0.03, 1.19 ± 0.03
- C=CCOC=N.CS/C(F)=C\O → CS[C@@H](F)[C@@H](O)C/C=C/OC=N: -1.15 ± 0.04, 1.62 ± 0.04
- CO/C(N)=C/N.NCC(=O)CP → CO[C@@](N)(C=N)[C@@](O)(CN)CP: -0.42 ± 0.04, 1.51 ± 0.04
- O=C=C=NCF.OCC1CCS1 → O=C(/C=N/CF)OCC1CCS1: -2.70 ± 0.04, 1.05 ± 0.04
- CC(=S)OCO.ClC1N=C[C]O1 → CC(=S)OCO[C@@H]1C=N[C@H](Cl)O1: -2.57 ± 0.04, 0.39 ± 0.04
- Br/C=C1\CCO1.CC(=N)/C=N/O → CC(=N)[C@@H](N=O)[C@@H](Br)[C@@H]1CCO1: -0.17 ± 0.04, 1.95 ± 0.09
- C=C1CC(=N)S1.NOCCF → N=C1CC(CNOCCF)S1: -0.88 ± 0.03, 2.58 ± 0.03
- C#CSCC=O.CC1=COC2=C1C2 → C#C[S+](/C=C\[O-])C12CC1OC=C2C: -1.12 ± 0.04, 0.59 ± 0.04
- C/C(=C\Br)NN.O=CC1CCO1 → C/C(=N/N)[C@@H](Br)OC[C@H]1CCO1: -0.88 ± 0.04, 1.90 ± 0.04
- ClC1COC1.O=C1C/C1=C\Cl → OC1=C(C(Cl)C2(Cl)COC2)C1: -0.65 ± 0.03, 2.62 ± 0.04
- C/C=N\C(=O)S.CONCC#N → CON[C@@H](C#N)[C@H](C)/N=C(\O)S: -0.55 ± 0.04, 2.09 ± 0.04
- Cc1cn[nH]c1S.S=NC1C[SiH2]1 → C[C@@]1(S/N=C2/C[SiH2]2)C=NN[C@H]1S: -0.05 ± 0.04, 1.50 ± 0.04
- N=C=C=C=NO.N=CC(N)Cl → N=CC(Cl)NC(=N)C=C=NO: -1.81 ± 0.03, 1.71 ± 0.03
- C1=N[C@@H]2C[C@H]1O2.C1CNCSC1 → C1CSCN([C@@H]2N[C@@H]3C[C@H]2O3)C1: -0.95 ± 0.04, 1.38 ± 0.04